[R]C#C with imidazole (addition): calculated barriers against R (gas phase, no zero-point energy; relative to separate molecules; closed-shell steps only; lowest routes found; from a machine-learned potential, ±0.03 eV)

R = 2-thienyl: C#Cc1cccs1.c1c[nH]cn1 → C=C(c1cccs1)n1ccnc1

| R | barrier relative to R = H (eV) | reaction energy (eV) |
|---|---|---|
| 2-thienyl | -0.45 | -1.52 |
| oxiranyl | -0.13 | -1.61 |
| cyanomethyl | -0.24 | -1.57 |
| H | 0.00 | -1.59 |
| ethyl | -0.40 | -1.51 |
(R = H: 2.63 eV)